Calculated reactions, lowest barriers found (gas phase, no zero-point energy; products apart; machine-learned potential, ±0.5 kcal/mol)

# C/C(O)=C(\C)CCl
1. C=C(C)C(C)=O.Cl; activation energy 18.9 kcal/mol; ΔE = 5.2 kcal/mol
2. C.CC(=C=O)CCl; activation energy 90.7 kcal/mol; ΔE = 17.0 kcal/mol